Lowest calculated barriers found (gas phase, no zero-point energy; relative to separate molecules; closed-shell steps only; from a machine-learned potential)

Reactions of CC1(Cl)CCN1.CSC1=COC1

| product | barrier (eV) | reaction energy (eV) |
|---|---|---|
| CS[C@@H]1CO[C@H]1N1CC[C@@]1(C)Cl | 1.68 ± 0.04 | -1.38 ± 0.04 |

---

Reactions of C[C@@H](CN)P(N)[C@@H]1NN1C

| product | barrier (eV) | reaction energy (eV) |
|---|---|---|
| C/N=C\NP(N)C(C)CN | 1.89 ± 0.09 | -2.01 ± 0.03 |

---

Reactions of CC1=C2OC12.CCC1(F)CS1

| product | barrier (eV) | reaction energy (eV) |
|---|---|---|
| C[C@@H]1[CH-][O+]=C1CC[C@@]1(F)CS1 | 1.19 ± 0.03 | -1.34 ± 0.03 |